[1,3] hydrogen shift, calculated (gas phase, no zero-point energy; closed-shell steps only)

barrier in kcal/mol
CCC1[SiH2]CC=C1CC=O → CCC1[SiH2]CC=C1/C=C/O: 66.2 ± 0.7
CC1=C(CN)CNO1 → CC1ONC=C1CN: 88.9 ± 2.1
C=CN[C@@H](C=C)[C@H](N)SN → C=C[C@H](/N=C/C)[C@H](N)SN: 67.7 ± 0.7
O=CCCC(O)(O)O → O/C=C/CC(O)(O)O: 73.1 ± 0.4
CC1=NC=NSC1 → C=C1CSN=CN1: 67.3 ± 0.5
CCSC1COC1=C=N → CCSC1=C(C=N)OC1: 84.6 ± 0.6
C=C(O)[C@@H]1ON(C)[C@@H]1N → CC(=O)[C@@H]1ON(C)[C@@H]1N: 64.8 ± 0.6
CC(=O)CC1CO1 → C/C(O)=C/C1CO1: 68.1 ± 0.3
CC(CC(C)C)=C(O)O → CC(C)CC(C)C(=O)O: 52.5 ± 0.4
CC(=N)C(Br)[SiH](C)C → C/C(N)=C(\Br)[SiH](C)C: 77.3 ± 0.6
B/C=N/C(F)(CN=C)N=C → [BH2-]=CNC(F)(C=[N+]=C)N=C: 59.1 ± 0.7
CC(=O)[NH2+]CC=O → CC(=O)[NH2+]/C=C/O: 71.3 ± 0.5
C[C@@H]1N[C@](C)(C=N)CO1 → C[C@@H]1[NH2+][C@](C)([C-]=N)CO1: 66.1 ± 0.6
CN(C)C1CO1 → C[NH+](C)C1[CH-]O1: 68.0 ± 0.4
O=C1C=C(O)CC1 → O=C1CCC(=O)C1: 66.8 ± 0.3
CC(=N)C(Br)[SiH](C)C → C=C(N)C(Br)[SiH](C)C: 68.2 ± 0.6
S=C1CNC(S)[SiH2]C1 → S=C1C[NH2+]C([S-])[SiH2]C1: 31.5 ± 0.6
CNOCON=C=C(S)SC → CNOCON=C=C([S-])[SH+]C: 37.7 ± 0.8
NC1CSCO1 → [NH3+]C1[CH-]SCO1: 67.2 ± 0.4
C/C(=N\O)C(C)CO → C/C(CO)=C(\C)NO: 71.0 ± 0.6
N/C(=C/C=O)CF → N=C(CF)CC=O: 59.8 ± 0.5
PC1(CNN=S)CN1 → PC1(C/N=N/S)CN1: 29.9 ± 0.6
C=C(C(O)=S)C(C)O → C=C(C(=O)S)C(C)O: 28.0 ± 0.6
NCC1=NCC=CS1 → N/C=C1/NCC=CS1: 64.2 ± 0.6
S=NC(S)=C1CCCC1 → S=NC(=S)C1CCCC1: 51.6 ± 2.2